Computed activation energies (electronic energies, gas phase; relative to separate molecules; machine-learned potential, ±0.8 kcal/mol)

product, barrier (kcal/mol)

CC(=N)OC(F)(F)F.[N-]=[N+]=N
CC(N)(N=[N+]=[N-])OC(F)(F)F	18
CC1(OC(F)(F)F)NN=NN1	28
CC1(OC(F)(F)F)N=NNN1	34
C=C(N[N+](=[N-])N)OC(F)(F)F	59